Easiest computed reactions found for CP(C)c1ccco1, by partner (gas phase, no zero-point energy; reactants and products apart; from a machine-learned potential, ±3 kJ/mol)

| partner | products | barrier (kJ/mol) | reaction energy (kJ/mol) |
|---|---|---|---|
| ozone | CP1(C)(c2ccco2)OOO1 | -7 | -256 |
| performic acid | CP(C)C(=O)/C=C\C=O.O=CO | 69 | -214 |
| hydroxyborane | CP(C)C1=CC(BO)CO1 | 112 | -59 |
| hydrogen bromide | CP(C)C1(Br)C=CCO1 | 85 | -7 |
| nitrone | C=NC.CP(C)(=O)c1ccco1 | 151 | -269 |
| formonitrile oxide | CP1(C)(c2ccco2)C=NO1 | 45 | -93 |
| imidazole | CP(C)[C@@]12C=C[C@@H](O1)[C@@H]1N=CN[C@@H]12 | 141 | 31 |
| hydrogen cyanide | CP(C)[C@@]12C=C[C@@H](C=N1)O2 | 137 | 70 |
| isoprene | C=C(C)[C@@H]1C[C@@H]2C=C[C@@]1(P(C)C)O2 | 97 | -30 |
| methanethiol | CSC1(P(C)C)C=CCO1 | 156 | -7 |
| formaldehyde oxide | CP(C)[C@@]12COO[C@@H]1C=CO2 | 3 | -209 |
| borane | BC1CC=C(P(C)C)O1 | 4 | -56 |
| phosphaethene | CP(C)[C@@]12C=C[C@@H](O1)PC2 | 37 | -78 |
| hydrogen sulfide | CP(C)C1(S)C=CCO1 | 157 | 4 |